Calculated start, saddle point and product (gas phase, electronic energies; ±0.5 kcal/mol)

FC#CC1(Br)NN1 → Br.FC#CC1=NN1 (loss of hydrogen bromide)

Reactant (Å):
F -3.32 -1.19 0.73
C -2.13 -0.81 0.51
C -1.01 -0.45 0.31
C 0.34 -0.02 0.06
Br 1.61 -0.91 1.23
N 0.77 0.24 -1.28
N 0.60 1.35 -0.25
H 1.76 0.01 -1.33
H 1.52 1.57 0.12

Transition state (Å), 36.2 kcal/mol above it:
F -3.13 -1.45 1.04
C -2.12 -0.87 0.57
C -1.14 -0.32 0.14
C -0.05 0.34 -0.39
Br 2.13 -0.72 1.11
N 0.82 0.31 -1.41
N 0.64 1.48 -0.32
H 1.62 -0.29 -1.06
H 1.38 1.30 0.41

Product (Å), at +16.5 kcal/mol:
F -3.73 -1.07 0.57
C -2.59 -0.63 0.23
C -1.51 -0.22 -0.10
C -0.26 0.31 -0.44
Br 3.33 -0.71 0.84
N 0.73 0.11 -1.18
N 0.53 1.43 -0.15
H 2.54 -0.63 -0.34
H 1.11 1.19 0.66

Bond lengths, start to saddle to product (Å; atoms in order): C4–Br5 1.93, 2.85, 3.95; N6–H8 1.02, 1.06, 2.12; Br5–H8 2.72, 2.27, 1.42